Easiest reactions found, calculated (gas phase, electronic energies; relative to the pair in contact; products in contact; closed-shell steps only)

From CC(=O)[O-].N=CCBr

| product | reaction energy (kcal/mol) | barrier (kcal/mol) |
|---|---|---|
| CC(=O)OCC=N.[Br-] | -14.3 ± 0.6 | 12.0 ± 0.7 |
| C=C([O-])OC(N)CBr | +20.5 ± 0.6 | 44.9 ± 0.6 |

From N=CCc1ccc(C(F)(F)F)cc1.[Cl-]

| product | reaction energy (kcal/mol) | barrier (kcal/mol) |
|---|---|---|
| C=C[NH-].FC(F)(F)c1ccc(Cl)cc1 | +60.8 ± 1.0 | 66.0 ± 1.0 |

From CC#[O+].CS(=O)(=O)CC=N

| product | reaction energy (kcal/mol) | barrier (kcal/mol) |
|---|---|---|
| CC(=O)[O+]=S(C)(=O)CC=N | +0.8 ± 0.7 | 38.2 ± 0.7 |

From CC(=N)Cl.[CH2-]C#N

| product | reaction energy (kcal/mol) | barrier (kcal/mol) |
|---|---|---|
| CC#N.CC#N.[Cl-] | -45.3 ± 0.5 | 0.8 ± 0.5 |
| C=C=N.CC#N.[Cl-] | -19.2 ± 0.5 | 7.0 ± 0.5 |
| C=C([NH-])Cl.CC#N | -1.2 ± 0.5 | 15.4 ± 0.5 |

From C#CCC(=O)OC(C)=O.C=[N+]([O-])[O-]

| product | reaction energy (kcal/mol) | barrier (kcal/mol) |
|---|---|---|
| C#C/C=C(\[O-])OC(C)=O.C=[N+]([O-])O | +2.0 ± 0.9 | 8.6 ± 0.9 |
| C#CCC(=O)OC(=C)[O-].C[N+](=O)[O-] | +5.2 ± 0.9 | 17.7 ± 0.9 |
| C#C/C=C(\[O-])OC(C)=O.CON=O | -2.0 ± 0.9 | 79.0 ± 1.0 |

From CS(=O)CC=N.[F-]

| product | reaction energy (kcal/mol) | barrier (kcal/mol) |
|---|---|---|
| CS(=O)/C=C\[NH-].F | -1.4 ± 0.5 | 0.8 ± 0.5 |
| CS(=O)/C=C/[NH-].F | -1.7 ± 0.5 | 1.4 ± 0.5 |
| CS[O-].N=CCF | +16.6 ± 0.5 | 34.0 ± 0.5 |
| C=S(C)[O-].N=CF | +32.5 ± 0.5 | 45.1 ± 0.5 |

From CC(=N)S(C)(=O)=O.O=[N+]=O

| product | reaction energy (kcal/mol) | barrier (kcal/mol) |
|---|---|---|
| C/C(=[NH+]/[O-])S(C)(=O)=O.N#[O+] | -5.0 ± 0.7 | 23.4 ± 0.8 |

From N=CCCl.[BH4-]

| product | reaction energy (kcal/mol) | barrier (kcal/mol) |
|---|---|---|
| B.CC=N.[Cl-] | -13.6 ± 0.3 | 16.3 ± 0.3 |
| [BH3-][NH2+]C=C.[Cl-] | -52.0 ± 0.3 | 36.7 ± 0.4 |
| C=CN.[BH3-]Cl | -41.8 ± 0.4 | 46.7 ± 0.4 |